Calculated reactions, lowest barriers found (gas phase, electronic energies; relative to the pair in contact; products in contact; ±0.5 kcal/mol)

product, barrier, reaction energy (kcal/mol)

Reactions of [OH-].c1ccncc1
O.[c-]1ccncc1	4.1	2.2  (hydrogen transfer between molecules)
C1=CC=C[N-]C=1.O	5.7	4.0  (hydrogen transfer between molecules)
O.[c-]1ccccn1	12.1	11.0  (hydrogen transfer between molecules)